Calculated start, saddle point and product (electronic energies, gas phase; machine-learned potential, ±0.03 eV)

C#CCCC(N=O)OC(C)=O → C#CCCC1=NOC(C)(O)O1

20
reactant, positions in Å
C -0.135 -0.656 -1.261
C 0.042 -1.049 0.188
N -0.755 -2.303 0.412
O -1.556 -2.219 1.302
C 0.759 0.527 -1.635
C 0.602 0.897 -3.039
C 0.451 1.176 -4.201
O -0.385 0.009 1.006
C 0.011 -0.058 2.309
C -0.632 1.028 3.108
O 0.782 -0.884 2.714
H -1.181 -0.401 -1.435
H 0.104 -1.517 -1.882
H 1.068 -1.338 0.423
H 1.803 0.277 -1.441
H 0.513 1.383 -1.006
H 0.323 1.429 -5.224
H -0.263 0.995 4.125
H -1.711 0.886 3.093
H -0.418 1.995 2.657

20
transition state, 1.69 eV above the reactant
C -0.223 -0.599 -1.357
C -0.327 -0.951 0.087
N -0.803 -2.169 0.468
O -1.316 -2.243 1.602
C 0.909 0.391 -1.644
C 0.982 0.743 -3.059
C 1.016 1.009 -4.235
O -0.868 0.137 0.904
C -0.275 0.125 2.055
C -0.834 0.952 3.145
O 0.805 -0.514 2.174
H -1.168 -0.183 -1.717
H -0.053 -1.529 -1.897
H 0.808 -0.979 1.143
H 1.859 -0.044 -1.329
H 0.762 1.300 -1.057
H 1.054 1.247 -5.268
H -0.413 0.639 4.094
H -1.914 0.851 3.146
H -0.578 1.994 2.958

20
product, -0.83 eV relative to the reactant
C -0.455 -0.341 -1.450
C -0.453 -0.636 0.001
N -0.525 -1.800 0.522
O -0.529 -1.571 1.928
C 0.827 0.380 -1.885
C 0.809 0.667 -3.317
C 0.753 0.878 -4.501
O -0.367 0.393 0.870
C -0.169 -0.222 2.152
C -1.032 0.422 3.194
O 1.153 -0.116 2.531
H -1.316 0.287 -1.679
H -0.568 -1.279 -1.986
H 1.663 -0.744 2.012
H 1.692 -0.243 -1.651
H 0.936 1.307 -1.323
H 0.711 1.064 -5.545
H -0.944 -0.136 4.120
H -2.066 0.422 2.862
H -0.695 1.442 3.358

Changing bonds at start, saddle and product (Å; atoms numbered as listed): C2–H14 1.09, 1.55, 2.92; O4–C9 2.85, 2.63, 1.41; O11–H14 2.35, 1.13, 0.96


O=NCCB(O)O → O=[NH+]CC=[B-](O)O ([1,3] hydrogen shift)

13
reactant, positions in Å
C -0.070 0.963 0.047
C -1.381 0.412 -0.490
N -1.973 -0.510 0.515
O -2.570 -1.438 0.027
B 1.051 -0.118 0.269
O 2.144 0.240 1.004
O 0.877 -1.347 -0.301
H -0.247 1.494 0.983
H 0.313 1.714 -0.649
H -1.281 -0.120 -1.435
H -2.125 1.204 -0.599
H 2.817 -0.435 1.100
H 1.574 -1.984 -0.138

13
transition state, 1.82 eV above the reactant
C -0.101 0.883 -0.019
C -1.349 0.521 -0.720
N -1.897 -0.038 0.625
O -2.013 -1.248 0.731
B 1.073 -0.114 0.077
O 2.235 0.307 0.665
O 0.860 -1.374 -0.410
H -0.943 0.520 1.200
H 0.045 1.928 0.228
H -1.301 -0.298 -1.428
H -1.976 1.340 -1.052
H 2.931 -0.348 0.704
H 1.568 -2.001 -0.266

13
product, 1.30 eV relative to the reactant
C 0.019 0.923 -0.187
C -1.322 0.551 -0.653
N -1.773 -0.028 0.644
O -1.837 -1.262 0.841
B 1.129 -0.124 -0.025
O 2.308 0.260 0.561
O 0.869 -1.386 -0.488
H -1.589 0.570 1.457
H 0.143 1.926 0.204
H -1.369 -0.263 -1.368
H -1.979 1.370 -0.931
H 2.983 -0.419 0.595
H 1.547 -2.040 -0.319

Changing bonds at start, saddle and product (Å; atoms numbered as listed): C1–H8 1.09, 1.53, 2.33; N3–H8 2.69, 1.25, 1.03